Easiest reactions found, calculated (gas phase, no zero-point energy; reactants and products apart; closed-shell steps only; from a machine-learned potential)

reaction, barrier, reaction energy (kcal/mol)
C=CN(O)C(=O)[SiH3]>>C=CN(O)[SiH3].[C-]#[O+],42.5 ± 0.5,1.2 ± 0.5
C=CN(O)C(=O)[SiH3]>>C=CN=C=O.O[SiH3],52.9 ± 0.5,-53.1 ± 0.5
C=CN(O)C(=O)[SiH3]>>C=CN(O)C(O)=[SiH2],57.9 ± 0.5,36.4 ± 0.5
C=CN(O)C(=O)[SiH3]>>OC1([SiH3])N=CCO1,60.0 ± 0.6,-27.3 ± 0.5
C=CN(O)C(=O)[SiH3]>>CC1[SiH2]C(=O)N1O,65.2 ± 0.5,-5.9 ± 0.5
C=CN(O)C(=O)[SiH3]>>C=C=NC(=O)[SiH3].O,80.9 ± 0.5,-5.6 ± 0.5
CSc1cccc(C2CCC2)c1>>C=CC(C)c1cccc(SC)c1,79.8 ± 2.2,-2.9 ± 0.8
C=CC[SiH3].CN1C=CC1=O>>CN1C(=O)CC1C/C=C/[SiH3],26.2 ± 0.7,-44.9 ± 0.7
C=CC[SiH3].CN1C=CC1=O>>C=CC[SiH2]OC1=CCN1C,59.0 ± 0.8,-39.0 ± 0.7
CC#CCC(=O)/N=C/c1ccc(C#N)cc1>>Cc1ccc(/N=C/c2ccc(C#N)cc2)o1,62.5 ± 1.2,-28.4 ± 1.1